Computed reactions, easiest found (electronic energies, gas phase; reactants and products apart; closed-shell steps only)

product, reaction energy, barrier (eV)

COCOCS.NO
COCO.NOCS	-0.05 ± 0.02	2.79 ± 0.03

* * *

C=P.COCOCCC(=O)O
COCOC/C=C(\O)OPC	-0.46 ± 0.03	1.37 ± 0.03
C=POC(O)CCOCOC	-0.48 ± 0.03	2.07 ± 0.03
C=PC(O)(O)CCOCOC	0.04 ± 0.03	2.16 ± 0.03

* * *

C1=NSCS1.PC=S
P=CSC1NSCS1	-0.49 ± 0.03	0.86 ± 0.03

* * *

C#CCC(C=O)/C=C/Br
C=C=CC(Br)/C=C/C=O	-0.27 ± 0.03	1.46 ± 0.03
C=C=CC(Br)/C=C\C=O	-0.16 ± 0.03	1.52 ± 0.03
C=C=CO/C=C/C=C/Br	0.61 ± 0.03	2.08 ± 0.03
C=C=C.O=CC=C=CBr	1.46 ± 0.03	2.80 ± 0.03
C=C=C.O=C=C/C=C/Br	0.85 ± 0.03	2.98 ± 0.03
C#CCC(/C=C/Br)=C\O	0.13 ± 0.03	3.03 ± 0.03
Br/C=C/C1C=C=COC1	1.06 ± 0.03	3.16 ± 0.03
O[C@@H]1C=C=C[C@H]1/C=C/Br	1.71 ± 0.09	3.58 ± 0.03

* * *

CCCC(=O)Br
Br.CCC=C=O	1.35 ± 0.02	1.77 ± 0.02
Br.CC1CC1=O	2.17 ± 0.02	3.24 ± 0.02
CC/C=C(/O)Br	0.88 ± 0.02	3.37 ± 0.02
CCCBr.[C-]#[O+]	0.46 ± 0.02	3.40 ± 0.02
CC/C=C(\O)Br	0.87 ± 0.02	3.57 ± 0.02

* * *

CN.COCOCC(F)F
CNCOC.OCC(F)F	-0.16 ± 0.03	2.90 ± 0.03

* * *

BC.COCOCc1cccs1
COCOCC1C=CC2[BH-](C)[S+]12	-0.88 ± 0.04	1.43 ± 0.04

* * *

O=CC(/C=C/S)c1ccncc1
O=C[C@@]1(c2ccncc2)C[C@H]1S	0.15 ± 0.04	2.46 ± 0.04
O=CC(CC=S)c1ccncc1	-0.07 ± 0.04	2.51 ± 0.04

* * *

COC/C=C/C(C=O)CC(=O)O
COC/C=C/[C@@H]1CC(=O)O[C@@H]1O	-0.21 ± 0.02	2.16 ± 0.02
C=CCC(C=O)CC(=O)O.C=O	0.40 ± 0.02	2.20 ± 0.02
COC[C@@H]1C[C@H](C=O)C=C(O)O1	0.42 ± 0.02	3.12 ± 0.02
COC/C=C/C(C)C=O.O=C=O	-0.23 ± 0.02	3.46 ± 0.02
COCC[C@@H]1OC(O)=C[C@@H]1C=O	0.67 ± 0.02	3.50 ± 0.02

* * *

CO/C=C/C(C=O)S(C)(=O)=O
CO/C=C/C(=C/O)S(C)(=O)=O	0.00 ± 0.03	2.38 ± 0.03
COC1CC(S(C)(=O)=O)=CO1	-0.36 ± 0.03	2.44 ± 0.03
C=S1(=O)OC(O)C1/C=C/OC	2.24 ± 0.03	2.69 ± 0.03
COC1CC(C=O)=S(C)(=O)O1	0.93 ± 0.03	2.82 ± 0.03
C=S1(=O)OC(OC)CC1C=O	1.49 ± 0.03	2.83 ± 0.04
COC1C=C(C=O)[SH](C)(=O)O1	2.54 ± 0.03	4.52 ± 0.03

* * *

CC1=C(N=N)[C@@H](C)[C@@H]1O
C/C=C(N=N)/C(C)=C/O	-0.18 ± 0.03	1.24 ± 0.03
C=C1/C(=N\N)[C@@H](C)[C@@H]1O	-0.13 ± 0.03	1.35 ± 0.03
C/C=C(N=N)\C(C)=C/O	-0.23 ± 0.03	2.05 ± 0.03
C/C=C(\N=N)C(C)C=O	-0.54 ± 0.03	3.41 ± 0.03
CC/C(N=N)=C(/C)C=O	-0.62 ± 0.03	3.46 ± 0.03

* * *

C=N[C@@](C)(NC)[C@](O)(F)C=S
C/N=C(\C)C(O)(F)C=S.C=N	0.66 ± 0.03	2.03 ± 0.03
C=NC(C)(NC)C(=O)C=S.F	0.54 ± 0.03	2.11 ± 0.03
C=NC(C)NC.O=C(F)C=S	0.61 ± 0.03	3.50 ± 0.03